Calculated start, saddle point and product (gas phase, electronic energies; ±3 kJ/mol)

CC(C)(CN)C(=O)C(=N)S → CC(C)(CN)C1(O)NC1=S

Reactant (Å):
C 1.15 -0.87 -0.61
C -0.17 -0.22 -0.17
C -0.64 0.79 -1.23
C -1.25 -1.30 0.03
N -1.58 -2.13 -1.11
C 0.01 0.48 1.17
O -0.66 0.18 2.14
C 1.05 1.60 1.34
N 1.72 2.01 0.33
S 1.24 2.23 2.97
H 1.92 -0.12 -0.78
H 1.50 -1.58 0.14
H 0.99 -1.41 -1.54
H -1.58 1.27 -0.92
H 0.10 1.56 -1.40
H -0.82 0.27 -2.17
H -2.17 -0.82 0.37
H -0.94 -1.96 0.84
H -0.78 -2.68 -1.42
H -1.89 -1.58 -1.90
H 2.36 2.75 0.58
H 0.29 1.45 3.49

Transition state (Å), 137 kJ/mol above it:
C 1.22 -0.67 -0.73
C -0.10 -0.08 -0.25
C -0.81 0.66 -1.38
C -1.01 -1.22 0.32
N -1.33 -2.30 -0.59
C 0.09 0.84 0.92
O -1.02 1.34 1.41
C 1.31 1.16 1.65
N 1.61 1.88 0.58
S 1.69 1.04 3.25
H 1.87 0.11 -1.12
H 1.75 -1.18 0.08
H 1.03 -1.39 -1.52
H -1.75 1.08 -1.05
H -0.17 1.46 -1.75
H -1.00 -0.03 -2.21
H -1.95 -0.78 0.65
H -0.53 -1.65 1.19
H -0.50 -2.80 -0.89
H -1.81 -1.97 -1.42
H 2.07 2.77 0.75
H -0.82 1.69 2.30

Product (Å), at +106 kJ/mol:
C 1.27 -0.68 -0.71
C -0.06 -0.07 -0.26
C -0.74 0.61 -1.45
C -0.96 -1.16 0.36
N -1.33 -2.28 -0.49
C 0.17 0.97 0.82
O -1.00 1.56 1.23
C 1.30 1.01 1.77
N 1.38 1.82 0.69
S 1.91 0.70 3.22
H 1.94 0.09 -1.10
H 1.77 -1.17 0.13
H 1.10 -1.41 -1.49
H -1.71 1.03 -1.16
H -0.12 1.41 -1.84
H -0.90 -0.11 -2.25
H -1.88 -0.69 0.71
H -0.45 -1.56 1.24
H -0.51 -2.79 -0.81
H -1.83 -1.97 -1.31
H 1.44 2.83 0.74
H -0.92 1.80 2.16

Bond lengths, start to saddle to product (Å; atoms in order): S10–H22 1.34, 2.76, 3.22; C6–N9 2.44, 1.87, 1.49; O7–H22 2.08, 0.97, 0.96